Isomers, calculated energies in kcal/mol (gas phase, no zero-point energy; best shapes found; from a machine-learned potential, ±0.6 kcal/mol)

CC(CONCS)B(O)O  0.0
CC(O)(BO)CONCS  49.8
CC1(O)CO[NH2+]CS[BH-]1O  65.6
CC(O)(BO)CO[NH2+]C[S-]  78.6

---

CCC/C(C)=N/[SiH2]Cl  0.0
C/C=C/C(C)N[SiH2]Cl  3.5
CC[C@@H]1[C@H](C)N1[SiH2]Cl  14.1
CC[C@@H]1[C@@H](C)N1[SiH2]Cl  14.5